Easiest computed reactions found for C=C(C)CC(=O)O, by partner (gas phase, electronic energies; relative to separate molecules; closed-shell steps only; from a machine-learned potential)

| partner | products | barrier (kJ/mol) | reaction energy (kJ/mol) |
|---|---|---|---|
| formonitrile oxide | CC1(CC(=O)O)CC=NO1 | 48 ± 3 | -202 ± 3 |
| hydroxyborane | CC(C)(BO)CC(=O)O | 62 ± 3 | -140 ± 3 |
| pyrrole | C[C@@]1(CC(=O)O)C[C@H]2C=C[C@@H]1N2 | 131 ± 4 | -18 ± 4 |
| water | C=C(C)CC(O)(O)O | 169 ± 1 | 5 ± 1 |
| trimethylphosphine | CP(C)CC(C)(C)CC(=O)O | 370 ± 3 | -90 ± 3 |